Calculated reactions and barriers (gas phase, no zero-point energy; relative to separate molecules; products apart, ions in contact; closed-shell steps only)

C1CNO[C:2]([NH2:1])([Br:3])C1 → C1CNO[C:2](=[NH:1])C1.[BrH:3] (loss of hydrogen bromide): broken N1–H4, C2–Br3; formed Br3–H4; Ea = 0.68 ± 0.02 eV, reaction energy +0.85 ± 0.03 eV

N[C:1]1([Br:2])ONCC[CH2:3]1 → N[C:1]1=[CH:3]CCNO1.[BrH:2] (loss of hydrogen bromide): broken C1–Br2, C3–H4; formed Br2–H4; Ea = 0.82 ± 0.02 eV, reaction energy +1.03 ± 0.03 eV

N[C:1]1([Br:2])CC[CH2:3][NH:4][O:5]1 → N[C:1](CC[CH:3]=[NH2+:4])=[O:5].[Br-:2] (loss of bromide): broken C1–Br2, C3–H6, N4–O5; formed N4–H6; Ea = 1.71 ± 0.02 eV, reaction energy -1.88 ± 0.03 eV

N[C:1]1([Br:2])CCC[NH:3][O:4]1 → N[C:1](CCC[NH:3][Br:2])=[O:4] (rearrangement): broken C1–Br2, N3–O4; formed Br2–N3; Ea = 1.85 ± 0.09 eV, reaction energy -0.92 ± 0.02 eV

Br[C:2]1([NH2:1])CCCN[O:3]1 → Br[C:2](CCCN[OH:3])=[NH:1] (rearrangement): broken N1–H4, C2–O3; formed O3–H4; Ea = 2.91 ± 0.02 eV, reaction energy +0.61 ± 0.02 eV

N[C:1]1(Br)[CH2:2]CCN[O:3]1 → N/[C:1](Br)=[CH:2]/CCN[OH:3] (rearrangement): broken C1–O3, C2–H4; formed O3–H4; Ea = 3.46 ± 0.03 eV, reaction energy +0.92 ± 0.02 eV

---

C[Si@H]1C[C@@]1(C)[CH2:1][CH2:2][Br:3] → C[Si@H]1C[C@@]1(C)[CH:1]=[CH2:2].[BrH:3] (loss of hydrogen bromide): broken C1–H4, C2–Br3; formed Br3–H4; Ea = 2.54 ± 0.03 eV, reaction energy +0.87 ± 0.03 eV

C[Si@H]1[CH2:1][C@@:2]1(C)[CH2:3]CBr → C[SiH]([CH3:1])/[C:2](C)=[CH:3]/CBr (rearrangement): broken C1–C2, C3–H4; formed C1–H4; Ea = 2.67 ± 0.09 eV, reaction energy -0.82 ± 0.02 eV

C[Si@H]1[CH2:1][C@:2]1(CCBr)[CH3:3] → C[SiH]([CH3:1])[C:2](CCBr)=[CH2:3] (rearrangement): broken C1–C2, C3–H4; formed C1–H4; Ea = 2.69 ± 0.09 eV, reaction energy -0.76 ± 0.02 eV

C[Si@@H:1]1[CH2:2][C@:3]1(C)CCBr → C[Si:1]([CH3:2])=[C:3](C)CCBr (rearrangement): broken Si1–H4, C2–C3; formed C2–H4; Ea = 2.87 ± 0.09 eV, reaction energy +0.07 ± 0.02 eV

C[C@]1(CCBr)[Si@@H:2]([CH3:1])[CH2:3]1 → CC(CCBr)([SiH:2]=[CH2:1])[CH3:3] (rearrangement): broken C1–H4, Si2–C3; formed C3–H4; Ea = 3.37 ± 0.03 eV, reaction energy +0.66 ± 0.02 eV

---

N=[C:1]1[O:2][C:3](=S)[C:4]1([SiH3])CN → N=[C:1]=[C:4]([SiH3])CN.S=[C:3]=[O:2] (retro-[2+2] cycloaddition): broken C1–O2, C3–C4; Ea = 1.12 ± 0.03 eV, reaction energy -0.20 ± 0.03 eV

N=[C:1]1[O:2][C:3](=S)[C:4]1([SiH3])CN → N=[C:1]=[O:2].NC[C:4]([SiH3])=[C:3]=S (retro-[2+2] cycloaddition): broken C1–C4, O2–C3; Ea = 1.85 ± 0.03 eV, reaction energy +0.13 ± 0.03 eV

NC[C:3]1([SiH3])C(=S)O[C:2]1=[NH:1] → NC[CH:3]([SiH3])C(=S)O[C:2]#[N:1] (rearrangement): broken N1–H4, C2–C3; formed C3–H4; Ea = 3.96 ± 0.03 eV, reaction energy +0.45 ± 0.03 eV

---

S=CCCSC[BH-:1]1[CH2:2][SH+:3]1 → S=CCCSC[BH:1][S:3][CH3:2] (rearrangement): broken B1–C2, B1–H4, S3–H5; formed B1–H5, C2–H4; Ea = 1.60 ± 0.03 eV, reaction energy -0.71 ± 0.03 eV

---

C=C/N=C\O.Cl[C:1]1(Cl)[NH:2][S:3]1 → C=C/N=C\O.Cl[C:1](Cl)=[N:2][SH:3] (exchange): broken C1–S3, N2–H4; formed S3–H4; Ea = 1.52 ± 0.03 eV, reaction energy -0.68 ± 0.03 eV

---

FC1O[C:4]1=[CH2:3].NC/[C:1](Cl)=C\[OH:2] → NC[C@@:1](Cl)(C=[O:2])[CH2:3][C@@H:4]1O[C@@H]1F (addition): broken O2–H5; formed C1–C3, H5–C4; Ea = 1.63 ± 0.03 eV, reaction energy -1.72 ± 0.03 eV

FC1O[C:4]1=[CH2:3].N[CH2:1]/C(Cl)=[CH:2]\O → N/[CH:1]=C(/Cl)[C@@H:2](O)[CH2:3][C@@H:4]1O[C@@H]1F (addition): broken C1–H5; formed C2–C3, H5–C4; Ea = 1.84 ± 0.03 eV, reaction energy -1.53 ± 0.03 eV